Computed activation energies (electronic energies, gas phase; closed-shell steps only; ±3 kJ/mol)

**CCC1=NC(N)NNC1**
→ CCC1=NC([NH3+])[N-]NC1: Ea = 227 kJ/mol  ([1,3] hydrogen shift)
→ CCC1=CN[NH2+]C(N)[N-]1: Ea = 241 kJ/mol  (hydrogen shift)
→ CCC(=N)CNNC=N: Ea = 244 kJ/mol
→ CCC1=NC=NNC1.N: Ea = 255 kJ/mol  (loss of ammonia)
→ CC/C(CNN)=N/C=N: Ea = 258 kJ/mol
→ CCC1=NC(N)N[NH2+][CH-]1: Ea = 340 kJ/mol  ([1,2] hydrogen shift)
→ CC/C(CN)=N/C(=N)N: Ea = 364 kJ/mol